[1,5] hydrogen shift, calculated barrier and reaction energy (gas phase, electronic energies; closed-shell steps only)

barrier, reaction energy in kcal/mol
CCC1C=CC=C1 → CCC1=CC=CC1: 27.0 ± 0.3, -2.6 ± 0.3
C=CC#C/C=C(\S)NOC → C=CC=C=CC(=S)NOC: 28.1 ± 0.7, -8.6 ± 0.7
FC(F)(F)c1cnn[nH]1 → FC(F)(F)c1cn[nH]n1: 50.1 ± 0.6, -5.4 ± 0.6
C[Si](C)(C)c1cnn[nH]1 → C[Si](C)(C)c1cn[nH]n1: 50.3 ± 0.6, -2.2 ± 0.6
C#CCc1cnn[nH]1 → C#CCc1cn[nH]n1: 50.9 ± 0.6, -4.1 ± 0.6
OB(O)c1cnn[nH]1 → OB(O)c1cn[nH]n1: 54.3 ± 0.6, -0.6 ± 0.6
CN/C(O)=N/C=C(\C)C(=S)Br → C=C(/C=N\C(O)NC)C(=S)Br: 55.3 ± 0.8, 30.1 ± 0.8
C=C(C)C1=CCO1 → CC(C)=C1C=CO1: 76.5 ± 0.3, 2.4 ± 0.3